Isomers by computed energy, kJ/mol (electronic energies, gas phase; best shapes found; machine-learned potential, ±3 kJ/mol)

isomer,energy
O=C(O)C([SiH3])CC(F)(F)F,0
O/C(=C\CC(F)(F)F)O[SiH3],9
O[C@]1(F)OC(F)(F)C[C@@H]1[SiH3],34

isomer,energy
O=C(O)CCc1ccncc1,0
OC(O)=CCc1ccncc1,109
OC1(O)CC=C2C=CN=CC21,165
O=C(O)CCc1c[c-][nH+]cc1,180
O[C@]12CCC3=C[C@H](N=C[C@H]31)O2,251
C=C(O)OC1C=NC=CC1=C,280

isomer,energy
CC(=N)[C@H]1C[C@@H](C)SN1,0
C=C(N)[C@H]1C[C@@H](C)SN1,8
C=C(N)/C=N/SC(C)C,26
C=C(N)C(/C=C/C)NS,85

isomer,energy
C=C(CO)C(C)C(=O)F,0
CC(=O)/C(F)=C(\C)CO,48
C=C(CO)C(=O)C(C)F,52
C=C(CO)C(F)C(C)=O,57
C=CC(O)(F)C(=C)CO,81
C=C(CO)[C@]1(F)O[C@H]1C,128

isomer,energy
C=CO/C=C/NC(=O)C=C,0
C=CO/C(C=N)=C(/O)C=C,23
C=CO/C(C=N)=C(\O)C=C,45
C=COC1=CNC1(O)C=C,144
C=CO[C@]12C=N[C@@]1(O)[C@H]2C,208

isomer,energy
C=C1C=NCCC(C)C1,0
C=C=C/N=C/CC(C)C,117
C=C=CN/C=C\C(C)C,135

isomer,energy
C=[O+]Cc1ccc(Cl)cc1,0
ClC1=CC2COCC2=C[CH+]1,32
Cl[C+]1C=CC2(C=C1)COC2,88

isomer,energy
CC1(C)OCSC(=O)C1=N,0
CC1(C)OCOC(=S)C1=N,29
C=C(C)C(=N)C(=O)SCO,32
CC(C)(C#N)OCSC=O,34
CC(C)OCSC(=O)C#N,46
CC(C)(OC=S)C(=N)C=O,74
CC(C)(OC=S)C(N)=C=O,97
C=C(C)OCSC(O)=C=N,206

isomer,energy
C[C@]12CN[C@](N)(C(=N)S1)[C@@H]2N,0
C[C@]12CN=C(N)[C@](N)(S1)[C@H]2N,11
CC1(C=N)CNC(N)=C(N)S1,57
C=C(C=N)CNC(=[NH2+])C(N)[S-],128
CC1(C=N)C[N-]C([NH3+])=C(N)S1,212
CC1(C=N)C[NH2+]C([NH-])=C(N)S1,224

isomer,energy
CC1(N)CCCC1=N,0
CC(N)CCCC#N,5
CCCC(=N)C(C)=N,36
C[C@]12CCC[C@@]1(N)N2,52
C=CC/C(N)=C(\C)N,80
C[C@]1(N)[C@@H]2CC[C@@]21N,154